Partners for CC(=O)NCO: lowest calculated barriers found (electronic energies, gas phase; reactants and products apart; closed-shell steps only; ±3 kJ/mol)

methylenetrimethylphosphorane: CC(=O)NCOP(C)(C)(C)C, barrier -20 kJ/mol, ΔE -88 kJ/mol
methanethiol: CSC(C)(O)NCO, barrier 140 kJ/mol, ΔE 23 kJ/mol
hydroxylamine: CC(=O)ON.NCO, barrier 173 kJ/mol, ΔE 12 kJ/mol
methanol: COC(C)=O.NCO, barrier 180 kJ/mol, ΔE 3 kJ/mol
1,3-butadiene: CC1(NCO)CC=CCO1, barrier 183 kJ/mol, ΔE -5 kJ/mol
methyl vinyl ether: C=C(NCO)OC(C)OC, barrier 186 kJ/mol, ΔE 35 kJ/mol
performic acid: C/C(=N/CO)OC(O)OO, barrier 223 kJ/mol, ΔE 81 kJ/mol